[R]C1=CC(=O)C=CC1=O with hydrogen bromide (addition): calculated barriers against R (gas phase, no zero-point energy; relative to separate molecules; lowest routes found; machine-learned potential, ±0.8 kcal/mol)

R = trimethylsilyl: Br.C[Si](C)(C)C1=CC(=O)C=CC1=O → C[Si](C)(C)C1=CC(=O)C=CC1(O)Br

| R | barrier (kcal/mol) | reaction energy (kcal/mol) |
|---|---|---|
| trimethylsilyl | 16.6 | -4.4 |
| formyl | 17.1 | -11.2 |
| ethynyl | 18.9 | -8.1 |
| 4-methylphenyl | 19.3 | -6.3 |
| chloromethyl | 20.1 | -6.0 |
| difluoromethyl | 20.3 | -6.7 |
| fluoro | 20.7 | -8.0 |
| mercapto | 21.8 | -5.1 |
| bromo | 22.7 | -7.8 |
| tert-butyl | 24.9 | -2.1 |